[R]C=CC=C with hydrogen fluoride (addition): computed barriers for 6 substituents R (gas phase, no zero-point energy; relative to separate molecules; closed-shell steps only; lowest routes found; machine-learned potential, ±2 kJ/mol)

R = trifluoromethyl: C=C/C=C/C(F)(F)F.F → C=CC(F)CC(F)(F)F

barrier, kJ/mol
C=C/C=C/NC(C)=O.F → C=CC(F)CNC(C)=O: 232
C=C/C=C/N(C)C.F → C=CC(F)CN(C)C: 240
C=C/C=C/C1CO1.F → C=C[C@@H](F)C[C@@H]1CO1: 213
C=C/C=C/C(F)(F)F.F → C=CC(F)CC(F)(F)F: 206
C=C/C=C/C(F)F.F → C=CC(F)CC(F)F: 209
C=C/C=C/OC.F → C=CC(F)COC: 239